Calculated reactions (gas phase, electronic energies)

{
 "reactant": "C=C(O)[Si](O)(CCl)NCC",
 "reactions_kcal_mol": [
  {
   "product": "CC[NH2+][Si]([O-])(CCl)C(C)=O",
   "barrier": 50,
   "error": 1
  },
  {
   "product": "CCN[Si](O)(CCl)C(C)=O",
   "barrier": 62,
   "error": 1,
   "type": "[1,3] hydrogen shift"
  },
  {
   "product": "CCN1[C@](C)(O)[Si@]1(O)CCl",
   "barrier": 63,
   "error": 1
  },
  {
   "product": "C#C[Si](O)(CCl)NCC.O",
   "barrier": 79,
   "error": 1,
   "type": "loss of water"
  },
  {
   "product": "C.C=N[Si](O)(CCl)C(=C)O",
   "barrier": 93,
   "error": 2,
   "type": "loss of methane"
  },
  {
   "product": "C[C@H]1N[Si@@](O)(CCl)[C@@]1(C)O",
   "barrier": 97,
   "error": 1
  }
 ]
}

* * *

{
 "reactant": "ClC[SiH]1OCNS1",
 "reactions_kcal_mol": [
  {
   "product": "C=NS[SiH](O)CCl",
   "barrier": 39,
   "error": 1
  },
  {
   "product": "Cl[SiH]1CSNCO1",
   "barrier": 42,
   "error": 1
  },
  {
   "product": "Cl[SiH]1COCNS1",
   "barrier": 54,
   "error": 1
  },
  {
   "product": "ClC[Si-]1OC[NH2+]S1",
   "barrier": 66,
   "error": 1,
   "type": "hydrogen shift"
  },
  {
   "product": "C[Si]1(Cl)OCNS1",
   "barrier": 69,
   "error": 1
  },
  {
   "product": "SNCO/[SiH]=C/Cl",
   "barrier": 77,
   "error": 1
  },
  {
   "product": "S=NCO[SiH2]CCl",
   "barrier": 91,
   "error": 1
  }
 ]
}

* * *

{
 "reactant": "CC1(Cl)CCCCC1=O",
 "reactions_kcal_mol": [
  {
   "product": "CC1=CCCCC1=O.Cl",
   "barrier": 54,
   "error": 1,
   "type": "loss of hydrogen chloride"
  },
  {
   "product": "C=C1CCCCC1=O.Cl",
   "barrier": 63,
   "error": 1,
   "type": "loss of hydrogen chloride"
  },
  {
   "product": "CC1(Cl)CCCC=C1O",
   "barrier": 71,
   "error": 1,
   "type": "[1,3] hydrogen shift"
  },
  {
   "product": "O=C1CCCCC1CCl",
   "barrier": 72,
   "error": 1
  },
  {
   "product": "C=CCC/C(O)=C(/C)Cl",
   "barrier": 77,
   "error": 1
  },
  {
   "product": "C=CCCC(C)(Cl)C=O",
   "barrier": 85,
   "error": 1
  },
  {
   "product": "C[C@]1(Cl)CCC[C@H]1C=O",
   "barrier": 89,
   "error": 2
  },
  {
   "product": "C[C@]1(Cl)CCC[C@@H]1C=O",
   "barrier": 90,
   "error": 2
  },
  {
   "product": "C[C@]1(Cl)CC[C@H]2C[C@]21O",
   "barrier": 91,
   "error": 2
  }
 ]
}

* * *

{
 "reactant": "C[C@H](CC(S)S)[C@@H](S)Br",
 "reactions_kcal_mol": [
  {
   "product": "Br.CC(C=S)CC(S)S",
   "barrier": 37,
   "error": 1,
   "type": "loss of hydrogen bromide"
  },
  {
   "product": "Br.C/C(=C/S)CC(S)S",
   "barrier": 42,
   "error": 1,
   "type": "loss of hydrogen bromide"
  },
  {
   "product": "C[C@H](CC=S)[C@@H](S)Br.S",
   "barrier": 48,
   "error": 1,
   "type": "loss of hydrogen sulfide"
  },
  {
   "product": "C[C@@H](S)[C@@H](Br)CC(S)S",
   "barrier": 66,
   "error": 1
  },
  {
   "product": "C[C@H](/C=C/S)[C@@H](S)Br.S",
   "barrier": 69,
   "error": 2,
   "type": "loss of hydrogen sulfide"
  },
  {
   "product": "C[C@@H]([C@@H](S)Br)[C@H](S)CS",
   "barrier": 92,
   "error": 1
  }
 ]
}